[1,4] hydrogen shift, calculated (gas phase, no zero-point energy; closed-shell steps only; ±0.7 kcal/mol)

(reaction energy; kcal/mol)
C/C=C(/N)C(O)[SiH2]CC | CC[SiH-]C(O)C(=[NH2+])CC | 25.0
C/C=C1/N(CN)N1C(C)F | CCC1=[N+]([C-](C)F)N1CN | 50.8
CC1N/C1=N/C#CN(C)N | CC1N/C1=N/C=[C-]/[N+](C)=N | 8.5
N=C([O-])CCF | NC(=O)C[CH-]F | 36.6
C=C(O)C([SiH3])OC(C)C | CC(=[OH+])C([SiH2-])OC(C)C | 32.2
CC=C=C(C)SC | C=[S+][C-](C)/C=C\C | 19.9